Computed reactions and barriers (gas phase, electronic energies; reactants and products apart; closed-shell steps only; from a machine-learned potential)

CCC(O)[N:3]=[O:4].O=CC(=[S:1])[CH2:2]Cl>>CCC(O)[NH:3][O:4][S:1]/C(C=O)=[CH:2]\Cl
broken C2–H5; formed S1–O4, H5–N3
barrier 22.9 ± 0.9 kcal/mol, ΔE = -8.2 ± 0.8 kcal/mol

CC[CH:3](O)N=[O:4].O=C[C:1](CCl)=[S:2]>>CC/[C:3](O)=N\[O:4][C:1](C=O)(CCl)[SH:2]
broken C3–H5; formed C1–O4, S2–H5
barrier 27.7 ± 0.8 kcal/mol, ΔE = -36.4 ± 0.8 kcal/mol

C(=[CH2:1])=[C:2]1CSC1.SC1(Cl)C[C:4]1=[S:3]>>S[C@@]1(Cl)C[C@@H:4]1[S:3][C:2]1(C#[CH:1])CSC1
broken C1–H5; formed C2–S3, H5–C4
barrier 19.3 ± 0.9 kcal/mol, ΔE = -30.2 ± 0.8 kcal/mol

CON/C(=[N:1]/C)[CH2:2][O:3][CH3:4]>>CONC([NH:1]C)=[CH2:2].[O:3]=[CH2:4]
broken C2–O3, C4–H5; formed N1–H5
barrier 65.1 ± 0.6 kcal/mol, ΔE = 12.2 ± 0.6 kcal/mol

O=N[C:1](N1N2ON21)=[S:2].O[N:3]1C(=[S:5])[CH2:4]1>>O=N[C:1]1(N2N3ON32)[S:2][CH2:4]/C(=[N:3]/O)[S:5]1
broken N3–C4; formed C1–S5, S2–C4
barrier 4.6 ± 2.2 kcal/mol, ΔE = -73.8 ± 2.2 kcal/mol

O=N[C:1](N1N2ON21)=[S:2].ON1C[C:3]1=[S:4]>>O=N[C@@:1]1(N2N3ON32)[S:2][C@:3]2(CN2O)[S:4]1
formed C1–S4, S2–C3
barrier 12.0 ± 2.2 kcal/mol, ΔE = -34.1 ± 2.2 kcal/mol

N(C(N1N2ON21)=[S:2])=[O:1].S=C1CN1[OH:3]>>S=C1CN1[O:3][S:2]/C(=N\[OH:1])N1N2ON21
broken O3–H4; formed O1–H4, S2–O3
barrier 19.0 ± 2.2 kcal/mol, ΔE = -25.2 ± 2.2 kcal/mol